Calculated reaction path (electronic energies, gas phase; machine-learned potential, ±1.8 kJ/mol)

C=C(C=C(C)C)NC → C=C(NC)[C@H]1C[C@@H]1C

Start (Å)
C -0.15 -2.02 -1.01
C 0.01 -1.33 0.13
C -0.63 -0.03 0.39
C -0.68 1.04 -0.43
C -1.43 2.27 -0.02
C -0.03 1.11 -1.78
N 0.68 -1.87 1.24
C 1.68 -1.02 1.88
H -0.81 -1.65 -1.79
H 0.33 -2.98 -1.16
H -1.10 0.06 1.36
H -2.24 2.48 -0.73
H -1.86 2.17 0.97
H -0.77 3.14 -0.03
H 0.50 2.06 -1.88
H 0.66 0.29 -1.95
H -0.79 1.09 -2.57
H 1.06 -2.78 1.02
H 1.21 -0.10 2.22
H 2.08 -1.54 2.75
H 2.51 -0.74 1.22

Saddle point (Å), 306 kJ/mol above the start
C 0.59 -1.78 -1.14
C 0.26 -1.22 0.05
C -0.44 0.01 0.24
C -0.75 1.03 -0.71
C -1.22 2.34 -0.10
C -0.27 1.16 -2.09
N 0.56 -1.91 1.25
C 1.35 -1.19 2.24
H 0.25 -1.40 -2.08
H 1.14 -2.72 -1.16
H -0.86 0.17 1.23
H -1.78 2.93 -0.83
H -1.86 2.16 0.76
H -0.36 2.92 0.21
H -0.57 2.05 -2.63
H 0.14 0.34 -2.64
H -1.61 0.58 -1.35
H 0.99 -2.80 1.04
H 0.79 -0.34 2.63
H 1.56 -1.85 3.07
H 2.30 -0.81 1.83

Product (Å), +40 kJ/mol from the start
C -0.47 -2.08 -0.74
C 0.11 -1.21 0.11
C -0.24 0.23 0.18
C -1.09 0.93 -0.84
C -2.09 1.94 -0.33
C 0.38 1.23 -0.79
N 1.02 -1.62 1.09
C 2.24 -0.86 1.28
H -1.29 -1.78 -1.37
H -0.16 -3.11 -0.77
H -0.35 0.60 1.19
H -2.38 2.65 -1.10
H -2.99 1.43 0.03
H -1.66 2.49 0.50
H 0.68 2.19 -0.39
H 1.00 0.84 -1.57
H -1.41 0.33 -1.68
H 1.21 -2.61 1.02
H 2.01 0.20 1.40
H 2.74 -1.20 2.18
H 2.94 -0.94 0.44

Changing bonds at start, saddle and product (Å; atoms numbered as listed): C6–H17 1.09, 1.64, 2.19; C3–C6 2.52, 2.61, 1.52; C4–H17 2.14, 1.17, 1.08


C=C1[C@@H]2[C@@H]1C2(C)C → C=C=CC=C(C)C

Start (Å)
C -1.32 1.75 -1.81
C -0.82 1.06 -0.80
C -1.05 0.03 0.20
C 0.17 1.00 0.26
C 0.35 -0.49 0.37
C 1.00 -1.23 -0.77
C 0.69 -1.02 1.73
H -2.25 1.46 -2.27
H -0.80 2.62 -2.19
H -1.85 -0.03 0.92
H 0.36 1.73 1.04
H 0.70 -2.28 -0.76
H 2.09 -1.18 -0.68
H 0.71 -0.80 -1.73
H 0.20 -0.45 2.52
H 0.39 -2.06 1.83
H 1.77 -0.97 1.90

Saddle point (Å), 169 kJ/mol above the start
C -0.60 0.25 -2.76
C 0.19 -0.02 -1.71
C 1.37 -0.10 -1.02
C 0.15 -0.91 -0.49
C -0.07 -0.22 0.73
C -0.54 1.19 0.82
C 0.20 -0.92 2.02
H -0.22 0.82 -3.59
H -1.60 -0.14 -2.80
H 2.01 0.59 -0.49
H 0.13 -1.99 -0.54
H 0.12 1.79 1.45
H -0.64 1.66 -0.15
H -1.53 1.20 1.30
H 1.12 -0.54 2.47
H 0.32 -1.99 1.88
H -0.60 -0.74 2.73

Product (Å), -87 kJ/mol from the start
C -0.58 0.06 -3.76
C -0.32 0.34 -2.51
C -0.06 0.61 -1.25
C -0.08 -0.40 -0.20
C 0.13 -0.19 1.11
C 0.43 1.14 1.72
C 0.08 -1.33 2.08
H 0.21 -0.22 -4.44
H -1.59 0.11 -4.15
H 0.17 1.63 -0.99
H -0.29 -1.41 -0.53
H 1.36 1.10 2.29
H 0.52 1.94 0.99
H -0.35 1.41 2.43
H 1.04 -1.45 2.59
H -0.17 -2.27 1.59
H -0.66 -1.14 2.86

Changing bonds at start, saddle and product (Å; atoms numbered as listed): C2–C4 1.45, 1.51, 2.44; C3–C5 1.50, 2.27, 2.50